Loss of nitrogen, calculated (gas phase, electronic energies; products apart; closed-shell steps only; machine-learned potential)

(barrier, reaction energy; kcal/mol)
- C=C(CSCS)N=N → C[C-]1C[S+]1CS.N#N: 73 ± 1, 6 ± 1
- C=NC(=O)N=N → CN=C=O.N#N: 11 ± 1, -71 ± 1
- N=NC[C@@H](O)S[C@H](S)Cl → C[C@@H](O)S[C@H](S)Cl.N#N: 55 ± 2, -58 ± 1
- C=NC(=O)N=N → C=N[C]O.N#N: 22 ± 1, -16 ± 1
- C=NC(=O)N=N → C=NC=O.N#N: 59 ± 1, -51 ± 1